Computed barriers and reaction energies (gas phase, no zero-point energy; products apart; from a machine-learned potential, ±0.5 kcal/mol)

C[C:1](F)(C=[NH:2])[CH2:3][OH:4]>>C/[C:1](F)=C\[NH2:2].[CH2:3]=[O:4]
broken C1-C3, O4-H5; formed N2-H5
activation energy 38.1 kcal/mol, reaction energy +27.3 kcal/mol

CC(F)(C[OH:3])[CH:1]=[NH:2]>>C[C@]1(F)C[O:3][C@@H:1]1[NH2:2]
broken O3-H4; formed C1-O3, N2-H4
activation energy 54.7 kcal/mol, reaction energy +7.3 kcal/mol

N=C[C:2](CO)([CH3:1])[F:3]>>N=C[C:2](CO)=[CH2:1].[FH:3]
broken C1-H4, C2-F3; formed F3-H4
activation energy 56.9 kcal/mol, reaction energy +13.3 kcal/mol

C[C:1](C=N)([F:2])[CH2:3]O>>C/[C:1](C=N)=[CH:3]/O.[FH:2]
broken C1-F2, C3-H4; formed F2-H4
activation energy 63.4 kcal/mol, reaction energy +2.4 kcal/mol

C[C:1](CO)([F:2])[CH:3]=N>>C[C:1](CO)=[C:3]=N.[FH:2]
broken C1-F2, C3-H4; formed F2-H4
activation energy 73.4 kcal/mol, reaction energy +23.2 kcal/mol

C[C:1](F)(CO)[CH:2]=[NH:3]>>C[CH:1](F)CO.[CH:2]#[N:3]
broken C1-C2, N3-H4; formed C1-H4
activation energy 107.4 kcal/mol, reaction energy +11.1 kcal/mol